Easiest reactions found, calculated (gas phase, electronic energies; reactants and products apart; closed-shell steps only)

reactant: CS(=O)(=O)CCBr.F
product: CS(=O)O.FCCBr
barrier: 73.0 ± 0.6 kcal/mol
reaction energy: +16.8 ± 0.6 kcal/mol

reactant: CS(=O)(=O)CCBr.F
product: CF.O=S(O)CCBr
barrier: 78.5 ± 0.6 kcal/mol
reaction energy: +18.8 ± 0.6 kcal/mol

reactant: C#CC(C)Br.CO
product: C=C(OC)C(C)Br
barrier: 44.5 ± 0.5 kcal/mol
reaction energy: -37.1 ± 0.5 kcal/mol

reactant: C#CC(C)Br.CO
product: C=C(CO)C(C)Br
barrier: 70.2 ± 2.1 kcal/mol
reaction energy: -41.2 ± 0.5 kcal/mol

reactant: CC(=O)C(O)Br.N=C=C(S)C=N
product: C[C@@](O)([C@H](O)Br)[C@](S)(C#N)C=N
barrier: 18.1 ± 0.8 kcal/mol
reaction energy: -27.1 ± 0.8 kcal/mol

reactant: N/C(Cl)=C\O[C@@H]1C[C@H]1Br
product: Cl.N=C=CO[C@@H]1C[C@H]1Br
barrier: 52.0 ± 0.6 kcal/mol
reaction energy: +29.8 ± 0.6 kcal/mol

reactant: N/C(Cl)=C\O[C@@H]1C[C@H]1Br
product: BrC1=CC1.NC(Cl)C=O
barrier: 68.0 ± 0.7 kcal/mol
reaction energy: +31.4 ± 0.6 kcal/mol